Isomers by computed energy, kcal/mol (gas phase, no zero-point energy; best shapes found; ±0.6 kcal/mol)

| isomer | energy |
|---|---|
| Cc1cc(CO)n(C)c1 | 0.0 |
| CC1=CC(CO)=NC1C | 2.5 |
| C=C1C=C(CO)N(C)C1 | 21.9 |
| C/N=C/C(C)=C\C=C\O | 26.1 |

| isomer | energy |
|---|---|
| [BH3-]O/C(=[NH+]\C)OC(F)(F)F | 0.0 |
| BOC(C)NOC(F)(F)F | 5.1 |
| BOC(C)(F)NOC(F)F | 10.0 |
| [BH3-]O/C(C)=[NH+]\OC(F)(F)F | 37.2 |

| isomer | energy |
|---|---|
| CC1(C=N)COCN1 | 0.0 |
| C=NC(C)(C=N)CO | 8.7 |
| C=N[C@@]1(C)CO[C@@H]1N | 15.1 |

| isomer | energy |
|---|---|
| CCC/C(F)=C(\C)O | 0.0 |
| C/C=C(/CF)C(C)O | 6.5 |
| C[C@@H]1C[C@]1(F)[C@@H](C)O | 11.3 |

| isomer | energy |
|---|---|
| CC(=O)C(C)CCN | 0.0 |
| C/C(=C\CN)C(C)O | 15.0 |
| C=C(CCN)C(C)O | 15.7 |
| C=CC(C)(O)CCN | 16.1 |
| C[C@@H]1O[C@]1(C)CCN | 22.3 |

| isomer | energy |
|---|---|
| C/C=C(\C=O)CCl | 0.0 |
| O=CC/C=C/CCl | 3.8 |
| C=C/C(=C/O)CCl | 7.4 |
| C=C/C(=C\O)CCl | 7.7 |
| OC1CC=C1CCl | 19.3 |
| ClC[C@@]12CC[C@@H]1O2 | 28.8 |